Calculated start, saddle point and product (gas phase, electronic energies; machine-learned potential, ±0.8 kcal/mol)

N#Cc1ccc(C(O)CCl)cc1 → C=C(O)c1ccc(C#N)cc1.Cl (loss of hydrogen chloride)

Start (Å)
C -0.93 1.54 0.49
C -1.12 2.17 -0.88
O -2.18 1.25 1.08
C -0.15 0.26 0.34
C -0.79 -0.97 0.30
C -0.05 -2.14 0.13
C 1.33 -2.07 -0.01
C 2.10 -3.27 -0.18
N 2.72 -4.23 -0.33
C 1.98 -0.83 0.03
C 1.24 0.32 0.21
Cl -2.02 3.71 -0.73
H -0.36 2.23 1.12
H -1.70 1.51 -1.52
H -0.16 2.40 -1.35
H -2.69 2.06 1.08
H -1.86 -1.02 0.42
H -0.54 -3.10 0.10
H 3.06 -0.79 -0.06
H 1.74 1.28 0.26

Saddle point (Å), 68.1 kcal/mol above the start
C -1.23 1.23 0.24
C -1.71 1.85 -0.92
O -2.00 1.23 1.39
C -0.25 0.10 0.17
C -0.72 -1.19 -0.10
C 0.17 -2.25 -0.15
C 1.53 -2.02 0.07
C 2.46 -3.12 0.01
N 3.20 -4.00 -0.04
C 2.00 -0.73 0.34
C 1.10 0.32 0.40
Cl -0.80 4.13 -0.35
H -0.63 2.31 0.16
H -2.65 2.38 -0.94
H -1.14 1.78 -1.83
H -2.29 2.14 1.55
H -1.77 -1.36 -0.26
H -0.17 -3.25 -0.36
H 3.05 -0.57 0.51
H 1.46 1.32 0.61

Product (Å), 9.8 kcal/mol from the start
C -1.38 1.11 0.30
C -2.22 1.40 -0.70
O -1.33 1.80 1.47
C -0.37 0.03 0.26
C -0.57 -1.11 -0.53
C 0.39 -2.10 -0.59
C 1.57 -1.97 0.16
C 2.57 -3.00 0.10
N 3.37 -3.83 0.06
C 1.77 -0.84 0.96
C 0.80 0.15 1.01
Cl 0.18 4.04 -1.03
H -0.53 2.97 -1.07
H -2.95 2.19 -0.61
H -2.18 0.84 -1.62
H -1.91 2.56 1.41
H -1.49 -1.22 -1.08
H 0.24 -2.98 -1.19
H 2.68 -0.75 1.53
H 0.95 1.02 1.63

Changing bonds at start, saddle and product (Å; atoms numbered as listed): C1-H13 1.10, 1.24, 2.47; C2-Cl12 1.79, 2.52, 3.58; Cl12-H13 2.89, 1.90, 1.29